Calculated reaction path (gas phase, no zero-point energy; ±0.7 kcal/mol)

C=C([C@@H](C)OC)[C@@H](C)SC → C/C=C(\C)C(C)OC.C=S

26
reactant, positions in Å
C 0.4 1.0 1.4
C -0.1 0.1 0.6
C 0.7 -1.0 0.0
C 1.8 -0.4 -0.9
O 1.3 -1.7 1.1
C 1.9 -2.9 0.8
C -1.6 0.1 0.1
C -2.5 1.1 0.9
S -1.7 0.4 -1.7
C -1.0 2.1 -1.8
H 1.4 0.9 1.7
H -0.2 1.8 1.9
H 0.1 -1.7 -0.5
H 2.5 0.2 -0.4
H 1.3 0.1 -1.7
H 2.4 -1.2 -1.4
H 2.8 -2.8 0.2
H 2.2 -3.4 1.7
H 1.2 -3.5 0.2
H -2.0 -0.9 0.2
H -2.5 0.8 1.9
H -2.2 2.1 0.7
H -3.5 1.0 0.5
H -0.1 2.1 -1.3
H -1.7 2.8 -1.4
H -0.8 2.2 -2.9

26
transition state, 41 kcal/mol above the reactant
C 0.3 1.4 0.7
C -0.2 0.1 0.4
C 0.7 -1.0 -0.0
C 1.8 -0.6 -1.0
O 1.2 -1.6 1.1
C 1.8 -2.9 0.9
C -1.6 -0.0 0.3
C -2.6 0.8 1.0
S -1.7 0.7 -1.8
C -0.9 2.2 -1.7
H 1.4 1.5 0.8
H -0.2 2.0 1.4
H 0.1 -1.8 -0.5
H 2.5 0.1 -0.5
H 1.3 -0.0 -1.8
H 2.3 -1.4 -1.4
H 2.7 -2.8 0.3
H 2.1 -3.3 1.9
H 1.1 -3.5 0.4
H -1.9 -1.0 0.1
H -2.6 0.6 2.1
H -2.4 1.9 0.9
H -3.6 0.7 0.6
H -0.1 1.9 -0.4
H -1.5 3.1 -1.4
H -0.0 2.4 -2.3

26
product, 22 kcal/mol relative to the reactant
C 0.4 1.3 0.8
C -0.3 -0.0 0.5
C 0.6 -1.2 0.1
C 1.3 -0.8 -1.2
O 1.5 -1.4 1.1
C 2.3 -2.6 1.0
C -1.6 -0.3 0.6
C -2.7 0.7 1.1
S -1.8 1.3 -2.4
C -1.0 2.7 -2.2
H 1.3 1.1 1.4
H -0.3 1.9 1.4
H 0.0 -2.0 -0.1
H 2.1 0.0 -1.0
H 0.6 -0.5 -2.0
H 1.9 -1.7 -1.6
H 3.0 -2.5 0.2
H 2.8 -2.8 1.9
H 1.6 -3.4 0.7
H -2.0 -1.3 0.4
H -3.2 0.4 2.0
H -2.3 1.7 1.2
H -3.4 0.8 0.3
H 0.7 1.8 -0.1
H -1.5 3.5 -1.7
H 0.0 2.8 -2.5

Bond lengths, start to saddle to product (Å; atoms in order): C7–S9 1.83, 2.22, 3.46; C10–H24 1.09, 1.52, 2.89; C1–H24 2.96, 1.27, 1.09